Calculated reactions and barriers (electronic energies, gas phase)

Clc1ccc([CH2:1][Br:2])[cH:3]c1>>ClC1=C[CH:3]([Br:2])C(=[CH2:1])C=C1
broken C1-Br2; formed Br2-C3
ΔE = 28.6 ± 0.7 kcal/mol   Ea = 49.5 ± 2.1 kcal/mol

Cl[c:3]1ccc([CH2:1][Br:2])cc1>>Cl[C:3]1([Br:2])C=CC(=[CH2:1])C=C1
broken C1-Br2; formed Br2-C3
ΔE = 28.4 ± 0.6 kcal/mol   Ea = 61.9 ± 2.1 kcal/mol

Cl[c:2]1ccc([CH2:1]Br)cc1>>Cl[CH:2]1C=CC(=[CH:1]Br)C=C1
broken C1-H3; formed C2-H3
ΔE = 27.5 ± 0.6 kcal/mol   Ea = 98.9 ± 0.7 kcal/mol